Isomers by computed energy, kcal/mol (gas phase, electronic energies; best shapes found)

| isomer | energy |
|---|---|
| COC(=O)CNN=C=O | 0.0 |
| COC1CN=NC(=O)O1 | 17.4 ± 0.6 |
| COC(=O)C/N=N\C=O | 17.6 ± 0.6 |
| COC(O)/C=N\N=C=O | 18.7 ± 0.6 |
| COC(=O)/N=N\CC=O | 22.1 ± 0.6 |

| isomer | energy |
|---|---|
| CC(=S)C(=S)C(C)CCl | 0.0 |
| CC(=S)C(=S)CCCCl | 1.3 ± 0.6 |
| CC(=S)[C@@]1(S)C[C@H]1CCl | 9.6 ± 0.6 |

| isomer | energy |
|---|---|
| C[C@@H]1C(=O)N(O)[C@H]1Cl | 0.0 |
| CC1=C(O)N(O)C1Cl | 26.2 ± 0.6 |
| C[C@H]1[C@H](Cl)[C@@]1(O)N=O | 31.5 ± 0.6 |
| CC1C(=O)[NH+]([O-])C1Cl | 32.5 ± 0.6 |

| isomer | energy |
|---|---|
| OCC(/C=C/F)=C/Cl | 0.0 |
| OC[C@]1(F)C=C[C@H]1Cl | 7.3 ± 0.6 |
| OCC1=C[C@@H](F)[C@H]1Cl | 8.7 ± 0.6 |

| isomer | energy |
|---|---|
| C[C@@H]1C=C[C@@](N)(F)O1 | 0.0 |
| CC(=O)C/C=C(/N)F | 5.6 ± 0.6 |
| CC(O)/C=C\C(=N)F | 9.3 ± 0.6 |

| isomer | energy |
|---|---|
| CC[C@@]1(N)N=N[C@@H](O)[C@@H]1Br | 0.0 |
| CCC(=N)[C@@H](Br)[C@H](O)N=N | 13.5 ± 0.7 |
| CC/C([NH-])=C(\Br)C(O)[NH+]=N | 51.9 ± 0.7 |

| isomer | energy |
|---|---|
| C[C@@H]1CC(=O)N[C@@]1(C)CO | 0.0 |
| C/C(CO)=C(/C)CC(N)=O | 15.7 ± 0.7 |
| C/C(CO)=C(/C)CC(=N)O | 26.7 ± 0.7 |

| isomer | energy |
|---|---|
| C/C=C(\CCNC=O)OC | 0.0 |
| C/C=C(/CCNC=O)OC | 3.0 ± 0.7 |
| COC1=C(C)C(O)NCC1 | 6.7 ± 0.7 |
| CO/C(CCN)=C(\C)C=O | 13.3 ± 0.7 |
| CO[C@@H]1CCN[C@H]2O[C@@]12C | 18.2 ± 0.7 |
| C/C=C(/CC/N=C\O)OC | 19.1 ± 0.7 |
| C=NC(O)/C(C)=C(\C)OC | 26.9 ± 0.7 |

| isomer | energy |
|---|---|
| CC/N=C(\N)[SiH](F)CC | 0.0 |
| CC/N=C(\N)[SiH2]C(C)F | 57.8 ± 0.6 |
| CCN/C(N)=[SiH]\C(C)F | 76.7 ± 0.6 |

| isomer | energy |
|---|---|
| N/N=C1\SCOCC1O | 0.0 |
| COCS/C(C=O)=N\N | 11.6 ± 0.6 |
| N/N=C\SCOCC=O | 18.8 ± 0.6 |
| COCC(O)C(=S)N=N | 30.5 ± 0.6 |
| NN[C]SCOCC=O | 45.0 ± 0.6 |
| N=N[C-]1[SH+]COCC1O | 57.8 ± 0.6 |
| C=[O+]CC(O)/C([S-])=N/N | 62.3 ± 2.1 |